Easiest calculated reactions found for CCCl, by partner (gas phase, no zero-point energy; relative to the pair in contact; products in contact; machine-learned potential, ±1.7 kJ/mol)

barrier and reaction energy in kJ/mol
hydroxide → CCO.[Cl-]   23   -177
fluoride → CCF.[Cl-]   27   -96
methanethiolate → CCSC.[Cl-]   39   -116
cyanomethanide → CCCC#N.[Cl-]   40   -226
azide ion → CCN=[N+]=[N-].[Cl-]   67   -46
borohydride → B.CC.[Cl-]   79   -42
bromide → CCBr.[Cl-]   82   +28
dihydrogen phosphate → CCOP(=O)(O)O.[Cl-]   97   +25
acetylium → CC/[O+]=C(/C)Cl   115   -23
methoxymethyl cation → CC[O+](C)CCl   128   -24